Calculated reactions, lowest barriers found (gas phase, electronic energies; products apart; ±0.03 eV)

reaction, reaction energy, barrier (eV)
C/N=C/C(N)=C=C(C)O >> C/[NH+]=C/C(N)=C=C(C)[O-]  0.96  1.00
C/N=C/C(N)=C=C(C)O >> C/N=C/C(N)=C\C(C)=O  -1.23  1.64
C/N=C/C(N)=C=C(C)O >> CC#CC(=N)/C=N/C.O  0.67  2.14